Calculated reaction path (electronic energies, gas phase; ±0.6 kcal/mol)

CC(C)CN(CN)OO → CC(C)C[NH+](CN)O[O-] ([1,3] hydrogen shift)

Start (Å)
C -1.73 1.44 -0.09
C -1.41 0.07 0.49
C -2.57 -0.89 0.23
C -0.13 -0.54 -0.06
N 1.09 0.14 0.39
C 2.30 -0.66 0.27
N 2.49 -1.18 -1.07
O 1.25 1.26 -0.47
O 1.83 2.31 0.34
H -2.68 1.80 0.30
H -1.82 1.37 -1.18
H -0.96 2.18 0.13
H -1.28 0.17 1.57
H -3.50 -0.48 0.62
H -2.70 -1.05 -0.84
H -2.40 -1.86 0.70
H -0.16 -0.59 -1.15
H -0.03 -1.57 0.30
H 2.20 -1.49 0.97
H 3.11 -0.01 0.62
H 3.18 -1.91 -1.07
H 2.81 -0.45 -1.68
H 1.18 2.37 1.04

Saddle point (Å), 30 kcal/mol above the start
C -1.66 1.52 -0.16
C -1.39 0.17 0.48
C -2.57 -0.78 0.27
C -0.14 -0.51 -0.06
N 1.10 0.22 0.25
C 2.33 -0.58 0.27
N 2.50 -1.23 -1.01
O 1.29 1.32 -0.63
O 1.48 2.31 0.46
H -2.60 1.93 0.23
H -1.77 1.41 -1.24
H -0.86 2.23 0.03
H -1.26 0.31 1.56
H -3.48 -0.34 0.67
H -2.73 -0.95 -0.80
H -2.41 -1.74 0.75
H -0.18 -0.64 -1.14
H -0.03 -1.50 0.39
H 2.23 -1.32 1.05
H 3.11 0.14 0.54
H 3.14 -2.01 -0.93
H 2.88 -0.57 -1.68
H 1.12 1.05 1.05

Product (Å), 28 kcal/mol from the start
C -1.65 1.51 -0.02
C -1.41 0.09 0.48
C -2.60 -0.81 0.16
C -0.16 -0.53 -0.10
N 1.04 0.27 0.21
C 2.33 -0.46 0.34
N 2.53 -1.23 -0.85
O 1.23 1.28 -0.78
O 1.85 2.33 0.00
H -2.56 1.91 0.43
H -1.78 1.51 -1.10
H -0.82 2.18 0.21
H -1.29 0.12 1.57
H -3.51 -0.41 0.59
H -2.74 -0.88 -0.92
H -2.46 -1.82 0.54
H -0.20 -0.59 -1.19
H 0.01 -1.54 0.28
H 2.25 -1.12 1.21
H 3.04 0.34 0.53
H 3.18 -1.98 -0.70
H 2.88 -0.64 -1.59
H 0.93 0.88 1.04

Bond lengths, start to saddle to product (Å; atoms in order): O9–H23 0.97, 1.44, 2.00; N5–H23 2.32, 1.15, 1.03


C=C1OCC1OC → COC1CCC1=O ([1,3] shift of a group)

Start (Å)
C -0.32 1.74 -1.83
C 0.10 0.61 -1.29
O 0.43 -0.58 -1.92
C 0.58 -1.26 -0.65
C 0.36 0.07 0.09
O -0.73 0.16 0.96
C -0.44 -0.44 2.21
H -0.45 1.84 -2.89
H -0.54 2.58 -1.18
H -0.22 -1.98 -0.50
H 1.56 -1.73 -0.57
H 1.26 0.46 0.56
H 0.41 0.04 2.69
H -1.32 -0.32 2.83
H -0.23 -1.51 2.10

Saddle point (Å), 51 kcal/mol above the start
C -0.46 1.66 -1.67
C 0.26 0.53 -1.38
O 0.81 -0.22 -2.26
C 0.60 -1.52 -0.39
C 0.45 -0.08 -0.01
O -0.65 0.20 0.81
C -0.46 -0.24 2.14
H -0.82 1.81 -2.68
H -0.66 2.39 -0.91
H -0.30 -2.10 -0.53
H 1.56 -2.01 -0.41
H 1.38 0.30 0.45
H 0.42 0.23 2.59
H -1.34 0.05 2.70
H -0.34 -1.32 2.19

Product (Å), -17 kcal/mol from the start
C -0.46 -0.20 -1.93
C 0.21 1.02 -1.28
O 0.31 2.17 -1.58
C -0.59 -0.79 -0.50
C 0.47 0.24 0.01
O 0.26 0.93 1.20
C 0.42 0.08 2.32
H 0.24 -0.75 -2.55
H -1.37 0.01 -2.48
H -1.57 -0.57 -0.07
H -0.35 -1.84 -0.37
H 1.47 -0.21 -0.03
H 1.41 -0.39 2.32
H 0.32 0.70 3.21
H -0.34 -0.70 2.34

Changing bonds at start, saddle and product (Å; atoms numbered as listed): O3–C4 1.45, 2.28, 3.28; C1–C4 3.35, 3.59, 1.55